Computed reactions, easiest found (gas phase, no zero-point energy; reactants and products apart; closed-shell steps only; from a machine-learned potential)

BrC1CO1.CCO
- CCOCC(O)Br: barrier 38.8 ± 0.5 kcal/mol, energy change -33.7 ± 0.5 kcal/mol
- CCOC(Br)CO: barrier 47.6 ± 0.5 kcal/mol, energy change -36.0 ± 0.5 kcal/mol
- Br.CCOC1CO1: barrier 60.4 ± 0.5 kcal/mol, energy change -3.3 ± 0.5 kcal/mol

C1CO1.CCO
- CC=O.CCO: barrier 58.3 ± 2.0 kcal/mol, energy change -26.4 ± 0.2 kcal/mol
- CC[OH+]CC[O-]: barrier 61.6 ± 0.2 kcal/mol, energy change 47.2 ± 0.2 kcal/mol
- CCC1CO1.O: barrier 100.8 ± 2.0 kcal/mol, energy change -16.0 ± 0.2 kcal/mol

C=[O+][O-].[SiH3]C1CO1
- COO[SiH2]C1CO1: barrier -1.8 ± 0.5 kcal/mol, energy change -79.9 ± 0.5 kcal/mol
- C=O.OC1([SiH3])CO1: barrier 18.9 ± 0.5 kcal/mol, energy change -95.2 ± 0.5 kcal/mol
- OOCC1([SiH3])CO1: barrier 18.9 ± 0.5 kcal/mol, energy change -54.4 ± 0.5 kcal/mol
- OOC[C@H]1O[C@@H]1[SiH3]: barrier 19.8 ± 0.6 kcal/mol, energy change -54.2 ± 0.5 kcal/mol